Computed reactions, easiest found (electronic energies, gas phase; closed-shell steps only; ±1.1 kcal/mol)

Reactant: O=C(O)C[C@H]1C(=O)NC(=O)[C@@H]1c1ccco1
Product: O=C(O)C[C@H]1C(=O)N=C(O)[C@@H]1c1ccco1
Barrier: 58.1 kcal/mol
Reaction energy: 17.1 kcal/mol